Loss of ethanol, calculated barrier and reaction energy (gas phase, electronic energies; products apart; closed-shell steps only; machine-learned potential, ±3 kJ/mol)

(barrier, reaction energy; kJ/mol)
CCOC(N)(C=N)NC | C/N=C(/N)C=N.CCO | 174 | +31
CCOC(C)(Cl)CCCCl | C/C(Cl)=C\CCCl.CCO | 321 | +94
CCOCCC(=O)F | C=CC(=O)F.CCO | 246 | +71
CCO[C@H](CC)[C@H](N)CC | CC/C=C(/N)CC.CCO | 309 | +53